Computed reactions, easiest found (gas phase, no zero-point energy; reactants and products apart; closed-shell steps only; ±0.7 kcal/mol)

C=COC.NCS(=O)(=O)Cl

| product | barrier (kcal/mol) | reaction energy (kcal/mol) | kind |
|---|---|---|---|
| COCCOS(=O)(Cl)=CN | 66 | 34 | addition |
| C=COS(=O)OC.C=N.Cl | 94 | 24 | loss of hydrogen chloride |


C=COC.COc1ccc(CS(=O)(=O)Cl)cc1

| product | barrier (kcal/mol) | reaction energy (kcal/mol) | kind |
|---|---|---|---|
| COc1ccc(C=S(=O)(Cl)OC(C)OC)cc1 | 40 | 22 | addition |